Calculated reactions, lowest barriers found (gas phase, electronic energies; products apart; machine-learned potential, ±2 kcal/mol)

{
  "reactant": "C#C[C@](C)(N=S)[C@H](N)S",
  "reactions_kcal_mol": [
    {
      "product": "C#C/C(C)=N\\S.N=CS",
      "barrier": 16.2,
      "reaction_energy": -4.3
    },
    {
      "product": "C[C@@]12[C@H](N)SC[C@]13SN32",
      "barrier": 57.8,
      "reaction_energy": -28.2
    }
  ]
}